Loss of hydrogen: 6 computed examples (electronic energies, gas phase; reactants and products apart; closed-shell steps only; machine-learned potential, ±0.6 kcal/mol)

barrier, reaction energy in kcal/mol
- CC/N=C(\S)C(N)F → C/C=N\C(=S)C(N)F.[H][H]: 52.4, 30.3
- CC/N=C(\S)C(=O)Cl → C/C=N\C(=S)C(=O)Cl.[H][H]: 54.8, 34.4
- C/C(O)=C(\N)CO → CC(=O)/C(N)=C\O.[H][H]: 56.8, 13.2
- BO.C#CCCCCl → B=O.C#CCCCCl.[H][H]: 63.4, 14.3
- CC#C[SiH2]O → CC#C[SiH]=O.[H][H]: 66.2, 46.3
- CC(C)(C)C(Cl)CO → CC(C)(C)C(Cl)C=O.[H][H]: 95.4, 27.0